Easiest calculated reactions found for CCN, by partner (gas phase, no zero-point energy; reactants and products apart; closed-shell steps only)

| partner | products | barrier (kJ/mol) | reaction energy (kJ/mol) |
|---|---|---|---|
| 1,3-butadiene | C/C=C\CNCC | 141 ± 2 | -64 ± 2 |
| hydrogen chloride | C.C=N.Cl | 209 ± 1 | 79 ± 1 |
| 2-methoxybutadiene | C=C[C@](C)(OC)[C@H](C)N | 217 ± 9 | -72 ± 3 |
| 1-methoxybutadiene | C/C=C\[C@H](OC)[C@H](C)N | 217 ± 9 | -90 ± 3 |
| boron trifluoride | F.NCCB(F)F | 250 ± 2 | 124 ± 2 |
| methanethiol | CCSC.N | 284 ± 1 | -36 ± 1 |
| hydroxylamine | CC(N)ON.[H][H] | 339 ± 2 | 41 ± 2 |
| trimethylphosphine | C.CCNP(C)C | 361 ± 2 | -28 ± 2 |
| water | C.O.[CH]N | 364 ± 1 | 229 ± 1 |
| methylamine | CCNC.N | 385 ± 2 | -17 ± 1 |